Isomers, calculated energies in kJ/mol (gas phase, no zero-point energy; best shapes found; from a machine-learned potential)

| isomer | energy |
|---|---|
| C=C(N)C(=C=O)C(C)CS | 0 |
| C[C@H](C=S)C(=C=O)[C@@H](C)N | 25 ± 3 |
| C/C=C/SOC#CC(C)N | 233 ± 3 |

---

| isomer | energy |
|---|---|
| CC1(C)/C(=C/S)[SiH2]OC1CO | 0 |
| CC1(C)C(=O)CO[C@@H](S)[C@@H]1[SiH3] | 106 ± 3 |
| CC1(C)C(=O)COC1([SiH3])CS | 122 ± 3 |
| CC1(C)/C(=C/O)O[C@@H](S)[C@@H]1[SiH3] | 136 ± 3 |
| CC(C)(C(=O)CO)C([SiH3])C=S | 139 ± 3 |
| CC(C)(C(=O)CO)/C([SiH3])=C/S | 141 ± 3 |

---

| isomer | energy |
|---|---|
| C=C/N=[SiH]\Cl | 0 |
| Cl[Si@@H]1[C@@H]2CN21 | 51 ± 2 |
| Cl[SiH]1[C-]2C[NH+]21 | 194 ± 2 |

---

| isomer | energy |
|---|---|
| C/C(=C/N=C/Cl)C(N)=O | 0 |
| C[C@@]1(C(N)=O)C=N[C@@H]1Cl | 52 ± 3 |
| C[C@@]1(C(=N)O)C=N[C@@H]1Cl | 105 ± 3 |